Calculated start, saddle point and product (gas phase, no zero-point energy; machine-learned potential, ±3 kJ/mol)

FC1=C(SS)NNS1 → N=[NH+]/C(SS)=C(/F)[S-] (ring opening)

Start (Å)
F -0.904 1.521 -1.741
C -0.855 0.455 -0.963
C 0.245 -0.103 -0.436
S 1.883 0.368 -0.769
S 2.561 0.986 1.073
N -0.042 -1.240 0.386
N -1.438 -1.225 0.719
S -2.320 -0.427 -0.558
H 2.219 2.278 0.952
H 0.151 -2.102 -0.118
H -1.500 -0.613 1.527

Saddle point (Å), 58 kJ/mol above the start
F -0.795 1.521 -1.620
C -0.958 0.474 -0.816
C 0.179 -0.096 -0.286
S 1.800 0.329 -0.739
S 2.585 1.134 0.988
N -0.068 -1.328 0.340
N -1.271 -1.522 0.815
S -2.517 -0.179 -0.647
H 2.206 2.403 0.776
H 0.351 -2.141 -0.095
H -1.510 -0.696 1.357

Product (Å), -34 kJ/mol from the start
F -0.566 1.792 -1.157
C -0.975 0.660 -0.561
C 0.103 -0.223 -0.319
S 1.752 0.129 -0.771
S 2.434 1.355 0.739
N -0.064 -1.419 0.321
N -1.077 -2.041 0.785
S -2.559 0.487 -0.209
H 2.037 2.517 0.199
H 0.817 -1.913 0.440
H -1.897 -1.445 0.606

Bond lengths, start to saddle to product (Å; atoms in order): N7–S8 1.75, 2.34, 3.09


C=C=C(F)C(C)C(=O)F → C#C[C@@]1(F)[C@H](C)[C@]1(O)F

Start (Å)
C -2.379 0.386 -1.823
C -1.546 0.404 -0.816
C -0.681 0.402 0.162
F -0.958 1.039 1.320
C 0.656 -0.282 0.139
C 0.914 -1.070 1.426
C 1.773 0.704 -0.097
O 2.600 0.675 -0.942
F 1.770 1.687 0.825
H -2.348 1.155 -2.583
H -3.124 -0.392 -1.920
H 0.668 -0.947 -0.720
H 0.909 -0.409 2.288
H 0.135 -1.818 1.557
H 1.876 -1.575 1.371

Saddle point (Å), 244 kJ/mol above the start
C -1.597 0.610 -2.080
C -1.601 0.274 -0.868
C -0.902 0.092 0.284
F -1.251 0.762 1.402
C 0.411 -0.647 0.342
C 0.960 -0.993 1.703
C 0.779 0.634 -0.305
O 0.894 0.850 -1.557
F 1.108 1.640 0.517
H -0.144 1.004 -1.993
H -2.122 0.439 -2.998
H 0.443 -1.452 -0.382
H 0.907 -0.140 2.373
H 0.385 -1.809 2.134
H 1.998 -1.304 1.613

Product (Å), +138 kJ/mol from the start
C -2.342 0.033 -1.934
C -1.585 0.165 -1.006
C -0.649 0.342 0.067
F -1.204 0.852 1.202
C 0.527 -0.620 0.275
C 0.905 -1.013 1.676
C 0.769 0.759 -0.220
O 1.209 0.930 -1.492
F 1.292 1.654 0.655
H 0.747 1.677 -1.885
H -3.015 -0.092 -2.745
H 0.602 -1.381 -0.489
H 0.803 -0.175 2.359
H 0.270 -1.823 2.026
H 1.939 -1.350 1.697

Bond lengths, start to saddle to product (Å; atoms in order): C1–H10 1.08, 1.51, 3.50; C3–C7 2.49, 1.86, 1.51; O8–H10 5.24, 1.14, 0.96